Lowest calculated barriers found (gas phase, electronic energies; products apart, ions in contact; closed-shell steps only; machine-learned potential)

**C1=C2CC2S1**

| product | reaction energy (kcal/mol) | barrier (kcal/mol) |
|---|---|---|
| C#CCC=S | -36.2 ± 0.4 | 10.0 ± 2.0 |
| S=CC1=CC1 | -21.7 ± 0.4 | 25.4 ± 0.4 |

* * *

**CC1(PCO)CO1**

| product | reaction energy (kcal/mol) | barrier (kcal/mol) |
|---|---|---|
| C/C(CO)=P\CO | -7.4 ± 0.5 | 47.7 ± 0.5 |
| C/C(CO)=P/CO | -8.6 ± 0.5 | 52.5 ± 0.5 |
| [CH2-]/[O+]=C(/C)PCO | +45.2 ± 0.5 | 56.9 ± 2.1 |
| CC(C=O)PCO | -19.4 ± 0.5 | 57.1 ± 2.1 |
| C=PC1(C)CO1.O | +11.3 ± 0.5 | 58.5 ± 0.5 |
| C=C(CO)PCO | -8.5 ± 0.5 | 63.4 ± 0.5 |
| C=[PH](O)C1(C)CO1 | +3.5 ± 0.5 | 69.5 ± 0.5 |

* * *

**COC(C)(O)CCSC**

| product | reaction energy (kcal/mol) | barrier (kcal/mol) |
|---|---|---|
| C=C(CCSC)OC.O | +17.2 ± 0.6 | 65.3 ± 0.6 |
| C=C(O)CCSC.CO | +22.1 ± 0.6 | 67.2 ± 0.6 |
| CO.CSC/C=C(\C)O | +20.5 ± 0.6 | 68.4 ± 0.6 |
| C=CC(C)(O)OC.CS | +24.3 ± 0.6 | 78.4 ± 0.7 |
| CCSC.COC(C)=O | -2.9 ± 0.6 | 82.0 ± 0.6 |

* * *

**[O+]#CCC(F)F**

| product | reaction energy (kcal/mol) | barrier (kcal/mol) |
|---|---|---|
| O=C(F)C[CH+]F | +29.4 ± 0.4 | 32.5 ± 0.4 |
| F.[O+]#C/C=C/F | +3.1 ± 0.4 | 52.6 ± 0.4 |
| [O+]#CC(F)CF | +22.1 ± 0.4 | 54.1 ± 0.4 |
| [H][H].[O+]#CC=C(F)F | +33.9 ± 0.4 | 88.7 ± 0.4 |
| [OH+]=C=CC(F)F | +41.3 ± 0.4 | 100.9 ± 0.4 |